Isomers, calculated energies in eV (electronic energies, gas phase; best shapes found; ±0.03 eV)

| isomer | energy |
|---|---|
| NC1=CCCCO1 | 0.00 |
| N/C=C/CCC=O | 0.38 |
| C=COC(N)C=C | 1.11 |

| isomer | energy |
|---|---|
| CC1(C)CCCC(=S)O1 | 0.00 |
| CC(C)=CCCC(=O)S | 0.22 |
| C=CC(C)(C)OC(=C)S | 1.56 |

| isomer | energy |
|---|---|
| C=C(/N=C/C)C(O)C=P | 0.00 |
| C=C(/N=C/C)[C@H]1O[C@@H]1P | 0.45 |
| C[C@H]1CC([C@H]2O[C@@H]2P)=N1 | 0.67 |
| C=C([CH-]/[O+]=C\P)/N=C/C | 1.93 |

| isomer | energy |
|---|---|
| OP[C@H]1CC=C[C@H]1F | 0.00 |
| C[C@H]1C[C@@]1(F)/C=P\O | 0.71 |
| C[C@H]1C[C@]1(F)/C=P\O | 0.71 |
| C=CC/C(F)=C/PO | 0.75 |